[3+2] cycloaddition, calculated (gas phase, electronic energies; relative to separate molecules; ±2 kJ/mol)

barrier, reaction energy in kJ/mol
- C=P.[N-]=[N+]=CCCl → ClCC1CPN=N1: 12, -185
- C=P(C)(C)C.[N-]=[N+]=CO → CP1(C)(C)CN=NC1O: 27, -112
- C=P(C)(C)C.C=[N+]=[N-] → CP1(C)(C)CN=NC1: 43, -55
- O=CO.[N-]=[N+]=CCO → OC[C@@H]1N=NO[C@H]1O: 59, 5
- C#CC=[N+]=[N-].C#[N+][O-] → C#C/C=[N+]1\[N-]C=NO1: 77, -55
- [N-]=[N+]=COC(F)(F)F.c1c[nH]cn1 → FC(F)(F)O[C@@H]1N=NN2C=CN[C@H]12: 93, -19